Computed reactions and their energies (gas phase, no zero-point energy; reactants and products apart; ±3 kJ/mol)

# C/C=C(/C)C(F)OCCS
  C=C/C(C)=C/OCCS.F   ΔE +66 kJ/mol
  C=C/C(C)=C\OCCS.F   ΔE +67 kJ/mol
  CC/C(C)=C/F.O=CCS   ΔE +57 kJ/mol
  C[C@@H]1[C@@H](F)OCCS[C@@H]1C   ΔE -66 kJ/mol
  C/C=C(/C)C(O)F.C=CS   ΔE +69 kJ/mol
  C=C/C(C)=C/F.OCCS   ΔE +86 kJ/mol
  C/C=C(/C)C=O.FCCS   ΔE +44 kJ/mol
  C/C=C(/C)C(F)OC.C=S   ΔE +123 kJ/mol
  C=S.[CH2-][OH+]C(F)/C(C)=C\C   ΔE +494 kJ/mol


# C=C(Br)C1=NC1.N=CSC1CC1
  BrC1=C2CN2NC(SC2CC2)C1   ΔE +11 kJ/mol
  C=C(Br)C1=CN1C(N)SC1CC1   ΔE +66 kJ/mol
  C/C(Br)=C1/CN1C(=N)SC1CC1   ΔE -95 kJ/mol


# CN=C=C1CC1.ClC1CC=CC1
  C/N=C/C1([C@@H]2C=C[C@H](Cl)C2)CC1   ΔE -194 kJ/mol
  C/N=C(\C1=CCC(Cl)C1)C1CC1   ΔE -190 kJ/mol
  C/N=C(/C1CC1)C1(Cl)CC=CC1   ΔE -163 kJ/mol


# C=C(Cl)[C-]1C2O[S+]12.CC[C@@H]1N[C@H]1N
  C=C(Cl)[C@H]1SO[C@@H]1N[C@@H]1N[C@H]1CC   ΔE -87 kJ/mol
  CC[C@@H]1N[C@H]1N[C@@](C)(Cl)[C-]1C2O[S+]12   ΔE -94 kJ/mol
  CC[C@H]1[C@H](N)N1C[C@@H](Cl)[C-]1C2O[S+]12   ΔE -73 kJ/mol
  CC[C@@H]1N[C@]1(N)C[C@H](Cl)[C-]1C2O[S+]12   ΔE -100 kJ/mol


# CNC1CCP1.N#COC1OP1
  CN[C@@H](CCPC#N)O[C@H]1OP1   ΔE -177 kJ/mol
  CN(C(=N)O[C@@H]1OP1)[C@@H]1CCP1   ΔE -133 kJ/mol


# CCSSC(C)(P)C1=NC1
  CC(=P)C1=NC1.CCSS   ΔE +85 kJ/mol
  CCSSC(C)(P)CC#N   ΔE -160 kJ/mol
  CCSS/C(C)=C1C=N\1.P   ΔE +147 kJ/mol
  CC(P)(S)C1=NC1.CC=S   ΔE +125 kJ/mol


# N=C1CNSS1.O=C(O)C12[CH-][S+]1O2
  O=C(O)C1(NC2=CNSS2)CSO1   ΔE -18 kJ/mol
  N=C1CN(C2(C(=O)O)CSO2)SS1   ΔE -65 kJ/mol


# N/N=C/O.NC1=C(F)CC1
  N=C1CCC1F.NNC=O   ΔE -65 kJ/mol
  NN(C=O)[C@@]1(N)CC[C@@H]1F   ΔE -145 kJ/mol
  N=C1CC[C@@]1(F)[C@@H](O)NN   ΔE -79 kJ/mol